Computed barriers for different R in [R]CC(=O)O with phenol (addition) (gas phase, electronic energies; relative to separate molecules; lowest routes found; ±0.9 kcal/mol)

R = chloro: O=C(O)CCl.Oc1ccccc1 → O=C(CCl)OC1C=C(O)C=CC1

| R | barrier relative to R = H (kcal/mol) | reaction energy (kcal/mol) |
|---|---|---|
| cyano | -7.4 | 16.0 |
| trifluoromethoxy | -5.0 | 15.5 |
| hydroxy | -3.1 | 15.9 |
| chloro | -2.9 | 16.5 |
| H | 0.0 | 17.4 |
(R = H: 48.0 kcal/mol)